Calculated reactions, lowest barriers found (electronic energies, gas phase; products in contact; closed-shell steps only; machine-learned potential, ±0.3 kcal/mol)

From [NH3+]CCCl
→ CC=[NH2+].Cl: barrier 59.9 kcal/mol, energy change 2.2 kcal/mol  (loss of hydrogen chloride)
→ CC([NH3+])Cl: barrier 62.4 kcal/mol, energy change 2.5 kcal/mol
→ C1C[Cl+]1.N: barrier 66.6 kcal/mol, energy change 54.2 kcal/mol  (loss of ammonia)
→ C=CCl.[NH4+]: barrier 67.1 kcal/mol, energy change 15.3 kcal/mol
→ C1C[NH2+]1.Cl: barrier 73.9 kcal/mol, energy change 21.4 kcal/mol  (loss of hydrogen chloride)
→ C=C[NH3+].Cl: barrier 75.5 kcal/mol, energy change 15.3 kcal/mol  (loss of hydrogen chloride)
→ [H][H].[NH2+]=CCCl: barrier 86.5 kcal/mol, energy change 33.6 kcal/mol  (loss of hydrogen)